Calculated barriers (gas phase, no zero-point energy; relative to separate molecules; closed-shell steps only; machine-learned potential)

reaction, barrier (kJ/mol)
S=C1OC2=C1OC2>>O=C1COC1=C=S,26 ± 2
S=C1OC2=C1OC2>>C=C1OC(=S)C1=O,65 ± 2
C[C@@H]1CCO[C@@]1(C)S>>CC(=S)C(C)CCO,152 ± 2
C[C@@H]1CCO[C@@]1(C)S>>CCCCOC(C)=S,311 ± 2
C[C@@H]1CCO[C@@]1(C)S>>C.CC1CCOC1=S,357 ± 9
C=CCC(=C/N)/N=C/C>>C=CC/C(C=N)=N/CC,203 ± 3
C=CCC(=C/N)/N=C/C>>C=CCC1=NC(C)NC1,323 ± 3
C=CCC(=C/N)/N=C/C>>C=C1CC1(CN)/N=C/C,359 ± 3
CCC[C@@H](C)CN1O[C@@H]1Cl>>CCCC(C)CN(Cl)C=O,142 ± 9
CCC[C@@H](C)CN1O[C@@H]1Cl>>CCCC(C)CNC(=O)Cl,172 ± 9
CCC[C@@H](C)CN1O[C@@H]1Cl>>CCC[C@@H](C)/C=N/[C@H](O)Cl,179 ± 9
CCC[C@@H](C)CN1O[C@@H]1Cl>>CCC[C@@]1(C)CN1[C@H](O)Cl,201 ± 9
C[C@@H]1C(=S)O[C@]1(C)C#N>>C/C=C(/C)C#N.O=C=S,146 ± 9
C[C@@H]1C(=S)O[C@]1(C)C#N>>CC1=C(S)OC1(C)C#N,288 ± 3
CC1=C[C@@H]2C[C@@H]2[C@@H]1C>>CC1=C(C)CCC=C1,233 ± 1
CC1=C[C@@H]2C[C@@H]2[C@@H]1C>>C[C@H]1C=CC=C[C@@H]1C,283 ± 2
FC(F)=C1C=CC1>>C=CC=C=C(F)F,181 ± 2
FC(F)=C1C=CC1>>FC(F)C1=CC=C1,346 ± 2
C#CC#CC=S.CONSC=O>>C#CC(=C=C=S)C(O)SNOC,165 ± 4
C#CC#CC=S.CONSC=O>>CONSC1OC=C=C=C1C=S,166 ± 4
C#CC#CC=S.CONSC=O>>C#CC(=C=C=S)OCSNOC,185 ± 4